Calculated reactions (electronic energies, gas phase; relative to the pair in contact; ±0.6 kcal/mol)

reaction, barrier (kcal/mol)
C=[NH2+].Oc1ccco1>>[NH3+]CC1C=COC1=O  2.0
C=[NH2+].Oc1ccco1>>C=N.[OH+]=C1C=CCO1  9.9
C=[NH2+].Oc1ccco1>>C=[NH2+].O=C1CC=CO1  13.3